Computed reactions and their energies (electronic energies, gas phase; reactants and products apart; ±3 kJ/mol)

Start: C#CC1=CCC1.C=NCNOC

| product | reaction energy (kJ/mol) | kind |
|---|---|---|
| CONCN1C=C=C2CCC2C1 | -59 | [4+2] cycloaddition |
| CONCN1CC=C=C2CCC21 | -67 | [4+2] cycloaddition |
| C#CC1(C/N=C\NOC)CCC1 | -124 | addition |

Start: CC(=O)/C(=C/CC#N)C1CC1

| product | reaction energy (kJ/mol) | kind |
|---|---|---|
| CC/C=C(/C=C\C#N)C(C)=O | -37 |  |
| C=C/C=C(\CCC#N)C(C)=O | -57 |  |
| C/C=C/C(=C\CC#N)C(C)=O | -38 |  |
| C#N.C=CC(C(C)=O)=C1CC1 | 147 | loss of hydrogen cyanide |
| CC(=O)C(=C1CC1)C1CC1=N | 183 |  |

Start: NC(=O)C(=S)CC(N)(O)NO

| product | reaction energy (kJ/mol) | kind |
|---|---|---|
| NC(=O)C(O)([S-])C/C(N)=[NH+]/O | 0 | [1,3] shift of a group |
| C=C(S)C(N)=O.NC(=O)NO | 1 |  |
| NC(=O)C(=S)C/C(N)=N/O.O | -1 | loss of water |
| N.NC(=O)C(=S)CC(=O)NO | 2 | loss of ammonia |
| N.NC1(O)CC(=S)C(=O)N1O | 49 | loss of ammonia |
| NC(=O)C(=S)C/C(N)=N\O.O | 15 | loss of water |
| N=C(CC(=S)C(N)=O)NO.O | 43 | loss of water |